Retro-[2+2] cycloaddition: 10 computed examples (gas phase, no zero-point energy; closed-shell steps only)

barrier in eV
C#CC(=C)C1OCO1>>C#CC(=C)C=O.C=O  1.60 ± 0.01
CN1C(F)CC1(C)C>>C=CF.CN=C(C)C  3.09 ± 0.09
CN=C=C(O)C1CNS1>>C=N.CN=C=C(O)C=S  2.53 ± 0.09
O=C=C(P)C1(O)CNC1=O>>C=C(O)C(P)=C=O.N=C=O  2.28 ± 0.03
CCC(C)C1COC1>>C=CC(C)CC.C=O  3.00 ± 0.01
C=C1P[C@@](C)(F)[C@]1(C)F>>C/C(F)=C(/C)F.C=C=P  3.50 ± 0.09
ClC[C@@]12CCC[C@@H]1CC2>>C=C.ClCC1=CCCC1  3.15 ± 0.09
O=C1OCC1(F)C#CCl>>C=O.O=C=C(F)C#CCl  2.51 ± 0.03
C[C@@H]1CC[C@]12OC(=S)C2=N>>CC1CCC1=O.N=C=C=S  2.73 ± 0.03
C=N[C@@]1(F)C[C@@H](C)O1>>C=NC(=C)F.CC=O  3.01 ± 0.02